Easiest reactions found, calculated (gas phase, electronic energies; relative to separate molecules; products apart, ions in contact)

{
 "reactant": "F[C@]1(Cl)N[C@H]2C[C@H]2CO1",
 "reactions_kj_mol": [
  {
   "product": "Cl.FC1=N[C@H]2C[C@H]2CO1",
   "barrier": 68,
   "reaction_energy": 32,
   "error": 3,
   "type": "loss of hydrogen chloride"
  },
  {
   "product": "ClC1=N[C@H]2C[C@H]2CO1.F",
   "barrier": 187,
   "reaction_energy": 38,
   "error": 3,
   "type": "loss of hydrogen fluoride"
  },
  {
   "product": "C=C1CNC(F)(Cl)OC1",
   "barrier": 287,
   "reaction_energy": -26,
   "error": 3
  },
  {
   "product": "OC[C@@H]1C[C@@H]1/N=C(\\F)Cl",
   "barrier": 291,
   "reaction_energy": 49,
   "error": 3
  },
  {
   "product": "F[C@]1(Cl)[NH2+][C@H]2[CH-][C@H]2CO1",
   "barrier": 322,
   "reaction_energy": 316,
   "error": 3,
   "type": "hydrogen shift"
  },
  {
   "product": "C[C@@H]1C=N[C@](F)(Cl)OC1",
   "barrier": 344,
   "reaction_energy": -53,
   "error": 3
  },
  {
   "product": "C[C@H]1C=CO[C@@](F)(Cl)N1",
   "barrier": 347,
   "reaction_energy": -46,
   "error": 3
  }
 ]
}


{
 "reactant": "CC1CC23C=P12O3.CSN(C)S",
 "reactions_kj_mol": [
  {
   "product": "CC1CC23CP12=[O+]3.CSN(C)[S-]",
   "barrier": 39,
   "reaction_energy": -60,
   "error": 9,
   "type": "hydrogen transfer between molecules"
  }
 ]
}


{
 "reactant": "BC(C)=C=N.COSC(O)P",
 "reactions_kj_mol": [
  {
   "product": "COS[C@H](O)PC1=[NH+][BH2-][C@H]1C",
   "barrier": 163,
   "reaction_energy": -121,
   "error": 3
  }
 ]
}